Computed reactions and their energies (gas phase, no zero-point energy; relative to separate molecules; products apart, ions in contact; closed-shell steps only; ±0.5 kcal/mol)

Start: CC=C=C=CCl.CCNC(=O)F
* CCN[C@]1(F)O[C@@H](C)C#C[C@@H]1Cl, reaction energy 30 kcal/mol
* CCN[C@]1(F)O[C@@H](C)C#C[C@H]1Cl, reaction energy 30 kcal/mol
* CCN[C@]1(F)O[C@H](Cl)C#C[C@@H]1C, reaction energy 31 kcal/mol
* CCC#CC(Cl)N(CC)C(=O)F, reaction energy -25 kcal/mol
* C/C=C(/C=C/Cl)O/C(F)=N\CC, reaction energy -13 kcal/mol
* CC=C=C(CCl)O/C(F)=N\CC, reaction energy 4 kcal/mol

---

Start: C/[NH+]=C(\C)[B-](C)=O
* C/N=C(\C)B(C)O, reaction energy -17 kcal/mol
* C=C(NC)B(C)O, reaction energy -15 kcal/mol
* CNC(C)(C)B=O, reaction energy -15 kcal/mol

---

Start: C=CPC(=C)CN
* C=C(CN)P1CC1, reaction energy -4 kcal/mol
* C=CP1CC1CN, reaction energy -5 kcal/mol
* C=C1CNCCP1, reaction energy -16 kcal/mol
* C=C1CNC(C)P1, reaction energy -15 kcal/mol
* C#C.CC(=P)CN, reaction energy 37 kcal/mol
* C#CCN.CC=P, reaction energy 37 kcal/mol

---

Start: N=C(F)CCO
* F.N#CCCO, reaction energy 3 kcal/mol
* C=C(N)F.C=O, reaction energy 29 kcal/mol
* F.N=C1CCO1, reaction energy 17 kcal/mol
* F.N=C=CCO, reaction energy 30 kcal/mol
* NC1(F)CCO1, reaction energy 7 kcal/mol
* C=CC(=N)F.O, reaction energy 10 kcal/mol
* C=O.CC(=N)F, reaction energy 17 kcal/mol
* N=C(F)CC=O.[H][H], reaction energy 26 kcal/mol
* CCO.N#CF, reaction energy 36 kcal/mol
* OCCF.[C-]#[NH+], reaction energy 36 kcal/mol

---

Start: COO/C(C)=N\OF
* COOC(C)=[N+]=O.[F-], reaction energy -1 kcal/mol

---

Start: CNPC(C)=O.N#CN1CC1F
* CC(=O)PN(C)C(=N)N1CC1F, reaction energy -23 kcal/mol
* CNP(/N=C/N1CC1F)C(C)=O, reaction energy -28 kcal/mol

---

Start: COC(C)(CO)N1C[SiH2]1
* CO[SiH2]C/N=C(\C)CO, reaction energy -42 kcal/mol
* CO[C@]1(C)CO[Si@@H]2CN21.[H][H], reaction energy -6 kcal/mol

---

Start: C[C@H]1CO[C@H]2S[C@@H]12
* CC1COCC1=S, reaction energy 2 kcal/mol

---

Start: CCC(F)(S)C1OCO1
* C=O.CCC(F)(S)C=O, reaction energy 3 kcal/mol
* CCC(=S)C1OCO1.F, reaction energy 14 kcal/mol
* C/C=C(\S)C1OCO1.F, reaction energy 13 kcal/mol
* CC[C@]1(F)SCO[C@H]1O, reaction energy -25 kcal/mol
* CCC(S)=C1OCO1.F, reaction energy 11 kcal/mol
* CC[C@]1(S)OCO[C@H]1F, reaction energy -21 kcal/mol
* C/C=C(\F)C1OCO1.S, reaction energy 24 kcal/mol
* CC.FC(=S)C1OCO1, reaction energy 24 kcal/mol

---

Start: NC1=CC[C@H]2C[C@@H]12
* C=C/C=C(/N)C=C, reaction energy 6 kcal/mol
* NC1=CCC=CC1, reaction energy -12 kcal/mol
* NC1=CCCC=C1, reaction energy -11 kcal/mol
* CC1C=CC(N)=C1, reaction energy -10 kcal/mol
* N=C1CC[C@H]2C[C@@H]12, reaction energy -4 kcal/mol
* NC1=CC=CCC1, reaction energy -13 kcal/mol

---

Start: C/C=C/C(CC)=C(/C)F
* CCC1=C[C@H](C)[C@]1(C)F, reaction energy 7 kcal/mol
* C/C=C/C1(C(C)F)CC1, reaction energy 10 kcal/mol
* C/C(F)=C1\CCC(C)C1, reaction energy -13 kcal/mol

---

Start: C=NC(C)(O)C#C/C(C)=C/C
* C#N.C/C=C(\C)C=C=C(C)O, reaction energy 1 kcal/mol
* C=NC1(C)OC1=C=C(C)CC, reaction energy 18 kcal/mol
* C=NC1(O)CC1=C=C(C)CC, reaction energy 19 kcal/mol
* C.C=NC(=O)C#C/C(C)=C/C, reaction energy 6 kcal/mol